Loss of methanethiol, calculated reaction energy and barrier (gas phase, no zero-point energy; products apart; closed-shell steps only)

(reaction energy, barrier; kcal/mol)
CSC(=O)C#CCCN>>CS.NCC=C=C=C=O  +39.3 ± 0.6  66.9 ± 0.6
CCC(=C=CN)SC>>CCC#CC=N.CS  +22.1 ± 0.6  45.9 ± 0.6
CS[C@H]1OC[C@H]1O>>CS.O=CC1CO1  +18.3 ± 0.5  68.5 ± 0.6
CSC(C)S>>C=CS.CS  +24.7 ± 0.3  66.0 ± 2.0
CSC(C)(C)N(C)S>>C=C(C)N(C)S.CS  +19.9 ± 0.6  52.0 ± 0.6
CSC(C)(COCO)NP>>C/C(COCO)=N\P.CS  +17.6 ± 0.7  49.6 ± 0.7